Calculated reactions (gas phase, electronic energies; relative to separate molecules; closed-shell steps only; machine-learned potential, ±2 kJ/mol)

{"reactant": "CN=C1CC1.ClOC1CO1", "reactions_kj_mol": [{"product": "CN=C=CCCC(O)OCl", "barrier": 270}]}

{"reactant": "NO.Oc1ccc[nH]1", "reactions_kj_mol": [{"product": "O=C1CC=CN1.[NH3+][O-]", "barrier": 57}, {"product": "NOC1CC=C(O)N1", "barrier": 214, "type": "addition"}]}

{"reactant": "COCCC(=O)SC", "reactions_kj_mol": [{"product": "C=CC(=O)SC.CO", "barrier": 250, "type": "loss of methanol"}, {"product": "COCCC(=S)OC", "barrier": 269, "type": "[1,3] shift of a group"}, {"product": "COC/C=C(\\O)SC", "barrier": 299, "type": "[1,3] hydrogen shift"}, {"product": "CS.O=C1CCOC1", "barrier": 331, "type": "loss of methanethiol"}, {"product": "CSC1(O)CCOC1", "barrier": 354}]}